Lowest calculated barriers found (gas phase, electronic energies; reactants and products apart; closed-shell steps only; machine-learned potential)

{"reactant": "NC(F)CO.O=C1C(=O)N1P", "reactions_kcal_mol": [{"product": "O=C1N(P)[C@@]1(O)N[C@@H](F)CO", "barrier": 31.0, "reaction_energy": -8.7, "error": 0.8, "type": "addition"}]}


{"reactant": "C[C@@H]1C[C@H]1C(F)(F)C=S", "reactions_kcal_mol": [{"product": "CC1=CC1.FC(F)=CS", "barrier": 70.5, "reaction_energy": 56.2, "error": 0.7}, {"product": "CC(C)=CC(F)(F)C=S", "barrier": 71.9, "reaction_energy": -5.5, "error": 2.1}, {"product": "CC/C=C/C(F)(F)C=S", "barrier": 72.2, "reaction_energy": -3.4, "error": 2.1}, {"product": "CC1C=C1.FC(F)=CS", "barrier": 72.7, "reaction_energy": 59.7, "error": 0.7}, {"product": "CC1C/C1=C(/F)C=S.F", "barrier": 73.4, "reaction_energy": 25.1, "error": 0.7, "type": "loss of hydrogen fluoride"}, {"product": "CC(F)C/C=C(/F)C=S", "barrier": 74.9, "reaction_energy": -4.3, "error": 0.6}]}